[1,2] shift of a group: 12 computed examples (electronic energies, gas phase; closed-shell steps only)

barrier, reaction energy in eV
CCC(C)NCCON>>CCC(C)NCC[NH2+][O-]  2.73 ± 0.09  +0.49 ± 0.03
C[C@H]1SO[C@@]1(C)O>>CC1S(=O)C1(C)O  1.81 ± 0.09  +0.02 ± 0.02
CPC1(C)CNN1C>>CC1=[PH](C)N(C)NC1  1.75 ± 0.09  +0.44 ± 0.02
C=C1CN=CC1(O)P(C)ON>>C=C1CN=CC1(O)P(C)(N)=O  1.55 ± 0.09  -3.19 ± 0.03
NCC(F)(F)OC([O-])=C=[NH2+]>>NCC(F)(F)OC(N)=C=O  1.11 ± 0.03  -0.24 ± 0.03
CC[C@H]1S[C@@H]1S>>CCC1[CH-][S+]1S  3.07 ± 0.09  +2.05 ± 0.02
CBOC/C(F)=C1/NCC1=O>>CBOC/C(F)=C1\[C]OCN1  2.35 ± 0.09  +1.46 ± 0.03
CSC(Br)=C=CC(C)(C)F>>CS[C]/C(Br)=C\C(C)(C)F  2.11 ± 0.09  +1.14 ± 0.03
O=C1SSC12CO2>>[O-]C1=C2CO[S+]2S1  2.06 ± 0.09  +1.32 ± 0.03
COP>>C[PH2]=O  2.84 ± 0.09  -1.00 ± 0.01
C[Si](C)(C)C#N>>[C-]#[N+][Si](C)(C)C  1.19 ± 0.02  +0.13 ± 0.02
N/C=C(\N)Br>>N[C]C(N)Br  1.70 ± 0.02  +1.14 ± 0.02